Computed reactant, transition state and product (gas phase, no zero-point energy; from a machine-learned potential, ±0.9 kcal/mol)

CC(=O)[NH+]=C1C=CC(C(C)=O)C=C1 → CC(=O)C1C=Cc2[nH+]c(C)oc2C1

Reactant (Å):
C 0.5 -1.1 -0.0
C 1.7 -0.5 -0.1
C 1.8 0.8 -0.6
C 0.7 1.3 -1.4
C -0.5 0.7 -1.3
C -0.6 -0.5 -0.5
N -1.9 -0.9 -0.4
C -2.3 -2.1 0.4
C -3.8 -2.3 0.3
O -1.6 -2.8 1.0
H 0.4 -2.1 0.5
H 2.6 -1.0 0.3
H 2.8 1.0 -1.1
H 0.8 2.2 -2.0
H -1.4 1.1 -1.8
H -2.6 -0.4 -0.8
H -4.1 -2.4 -0.7
H -4.1 -3.1 0.9
H -4.3 -1.4 0.6
C 3.1 2.5 1.0
C 1.8 1.8 0.8
O 0.8 1.8 1.4
H 3.4 3.1 0.2
H 3.0 3.0 2.0
H 3.9 1.7 1.1

Transition state (Å), 74.3 kcal/mol above it:
C 0.4 -1.4 -0.8
C 1.7 -1.1 -0.5
C 2.0 0.4 -0.5
C 1.1 1.1 -1.5
C -0.1 0.6 -1.9
C -0.6 -0.5 -1.0
N -1.8 -0.5 -0.5
C -2.1 -1.5 0.5
C -3.6 -1.7 0.8
O -1.2 -2.1 1.0
H 0.9 -1.5 0.5
H 2.5 -1.8 -0.5
H 3.0 0.6 -0.7
H 1.5 2.0 -2.0
H -0.7 1.0 -2.6
H -2.5 0.1 -0.8
H -4.0 -2.2 -0.0
H -3.7 -2.2 1.7
H -4.1 -0.7 0.9
C 2.2 2.4 1.2
C 1.6 1.1 0.9
O 0.8 0.5 1.6
H 2.1 3.1 0.3
H 1.7 2.8 2.1
H 3.3 2.3 1.3

Product (Å), at -4.2 kcal/mol:
C -0.1 -1.0 -0.2
C 1.4 -1.0 0.1
C 1.9 0.4 -0.1
C 1.2 1.1 -1.3
C -0.1 0.9 -1.7
C -0.7 -0.2 -1.0
N -2.1 -0.5 -0.9
C -2.2 -1.6 -0.0
C -3.4 -2.3 0.3
O -1.0 -1.9 0.4
H 1.6 -1.4 1.1
H 1.9 -1.7 -0.6
H 2.9 0.4 -0.3
H 1.8 1.9 -1.8
H -0.6 1.4 -2.5
H -2.9 -0.1 -1.3
H -3.7 -3.0 -0.5
H -3.2 -2.9 1.2
H -4.2 -1.6 0.6
C 2.2 2.6 1.2
C 1.5 1.3 1.1
O 0.7 0.8 1.9
H 2.1 3.2 0.3
H 1.8 3.1 2.1
H 3.3 2.4 1.4

Bond lengths, start to saddle to product (Å; atoms in order): C1-H11 1.08, 1.33, 2.12; C1-O10 2.82, 2.46, 1.37; C2-H11 2.13, 1.32, 1.09